Isomers, calculated energies in kJ/mol (electronic energies, gas phase; best shapes found; machine-learned potential, ±2 kJ/mol)

CC#C/C=C(\C)S < CC#C/C(S)=C\C ≈ CC#C[C@H]1S[C@H]1C < C=CC(S)C#CC < C=CSC=C=CC < C=C=C=CC(C)S
0, 9, 9, 39, 42, 65

---

O=CNCCCO < OCN1CCOC1 < C1COCNCO1 < C=NCOCCO
0, 94, 104, 150

---

C=CN1COCC1=N < C=CN1COC=C1N < C=C[N+](=C)/C(N)=C\[O-]
0, 66, 145

---

CCCN1C(=S)CCC1=S < CC(=S)N1CC(C)CC1=S < CCCN(C(C)=S)C1=CS1 < CCC[N+](=C=C[S-])C(C)=S
0, 39, 287, 298

---

C=N/C(C)=C\C(N)=O < Cc1cc(=O)[nH]n1C < C=C1CC(=O)NN1C < C=C1C=C(O)NN1C < C=C(C=C=O)N(C)N
0, 16, 68, 135, 183

---

CCC(N)/N=C/C=O < CCC(N)/N=C\C=O < CCC(N)N1C=CO1 < CCC(N)N1[C]CO1
0, 25, 233, 334

---

C[C@]12CC[C@H](CS1)[C@H]2O < CC1(C=O)CCCCS1 < C[C@H](C=O)[C@@H]1CCCS1 < O=CC1CCCCSC1 < C/C(C=O)=C/CCCS < C=C(C=O)CCCCS < C=CCCC(C)(S)C=O ≈ CC(=C=O)CCCCS < C/C(=C/O)CCCC=S
0, 9, 28, 46, 91, 95, 109, 109, 132

---

CCC(N)C(=O)NN < CCC(N)/C(O)=N\N < NN[C@H]1OCC[C@H]1N
0, 56, 95

---

C=C(S)/C=C(\C)CC < CCC(C)C(C)=C=S < CCC(C)C1=C(S)C1
0, 6, 123

---

CC(S)NCS < CC([S-])[NH2+]CS < CC(S)[NH2+]C[S-]
0, 85, 102